Loss of isocyanic acid: 4 computed examples (gas phase, electronic energies; products apart; closed-shell steps only)

barrier, reaction energy in kcal/mol
CNC(C)([SiH3])N=C=O → C/N=C(/C)[SiH3].N=C=O: 27.6 ± 0.6, +13.5 ± 0.6
C/N=C1/C=NC=C(OC#N)C1 → C/N=C1\C=C=CN=C1.N=C=O: 59.7 ± 0.8, +33.7 ± 2.1
C/N=C1/C=NC=C(OC#N)C1 → C/N=C1/C=NC#CC1.N=C=O: 72.5 ± 0.8, +53.7 ± 0.8
NC(=O)COC(=O)/C=C/C(F)F → COC(=O)/C=C/C(F)F.N=C=O: 90.2 ± 0.8, +15.6 ± 0.8